Hydrogen transfer between molecules: 4 computed examples (gas phase, electronic energies; relative to separate molecules; products in contact; from a machine-learned potential, ±2 kcal/mol)

(reaction energy; kcal/mol)
CC1C=CNO1.O/N=c1\ccnns1 → CC1C=C[N-]O1.O/N=c1\cc[nH+]ns1: 8.2
C=C=CC(C)=O.COC/C=N\S → C=C/C=C(/C)[O-].COCC=[N+]=S: 11.4
C/C=C(/C)NP.N=C=C(O)ON → C=C/C(C)=[NH+]/P.[NH-]/C=C(\O)ON: 9.6
CNSCCCl.F/C=C/C(=S)S → C/N=[S+]\CCCl.FC/C=C(\[S-])S: 39.9